Computed reactions, easiest found (electronic energies, gas phase; products apart, ions in contact)

CSC(C=O)N=O
* C[S-].O=CC=[N+]=O, barrier 1.73 ± 0.09 eV, reaction energy 1.58 ± 0.09 eV
* C=S.O=N/C=C/O, barrier 1.94 ± 0.02 eV, reaction energy 1.09 ± 0.02 eV
* CS/C(=C/O)N=O, barrier 2.49 ± 0.02 eV, reaction energy -0.23 ± 0.02 eV
* CSC1=NOC1O, barrier 2.54 ± 0.02 eV, reaction energy -0.27 ± 0.02 eV